Calculated start, saddle point and product (gas phase, electronic energies; ±0.5 kcal/mol)

O=CCCC([SiH3])S → O[C@@H]1CC[C@H]([SiH3])S1

17
reactant, positions in Å
O 1.860 -2.037 -0.060
C 2.221 -0.969 0.373
C 1.336 -0.050 1.180
C -0.138 -0.136 0.794
C -0.523 0.798 -0.356
Si -2.285 0.541 -0.957
S 0.601 0.713 -1.790
H 3.262 -0.633 0.232
H 1.713 0.971 1.104
H 1.469 -0.359 2.222
H -0.763 0.116 1.653
H -0.362 -1.171 0.528
H -0.418 1.837 -0.028
H -2.661 1.617 -1.890
H -2.358 -0.767 -1.637
H -3.215 0.539 0.194
H 0.381 -0.575 -2.084

17
transition state, 35.0 kcal/mol above the reactant
O 1.661 -1.731 -0.600
C 2.004 -0.604 -0.058
C 1.285 -0.130 1.176
C -0.218 -0.125 0.919
C -0.507 0.802 -0.266
Si -2.221 0.554 -0.998
S 0.761 0.542 -1.535
H 3.023 -0.236 -0.205
H 1.641 0.862 1.459
H 1.536 -0.831 1.976
H -0.769 0.206 1.799
H -0.532 -1.143 0.687
H -0.399 1.847 0.039
H -2.442 1.482 -2.122
H -2.328 -0.843 -1.460
H -3.231 0.806 0.053
H 0.859 -1.024 -1.386

17
product, -11.3 kcal/mol relative to the reactant
O 1.685 -1.816 -0.584
C 1.804 -0.439 -0.267
C 1.260 -0.166 1.125
C -0.253 -0.079 0.974
C -0.516 0.908 -0.168
Si -2.184 0.684 -0.996
S 0.819 0.604 -1.386
H 2.851 -0.153 -0.369
H 1.658 0.781 1.493
H 1.572 -0.966 1.795
H -0.745 0.253 1.889
H -0.642 -1.067 0.720
H -0.397 1.931 0.195
H -2.293 1.545 -2.188
H -2.316 -0.733 -1.387
H -3.261 1.038 -0.047
H 1.078 -1.890 -1.324

Changing bonds at start, saddle and product (Å; atoms numbered as listed): S7–H17 1.34, 1.57, 2.51; O1–H17 2.90, 1.33, 0.96; C2–S7 3.18, 2.24, 1.82